Calculated reaction energies (gas phase, no zero-point energy; products apart; closed-shell steps only; ±0.9 kcal/mol)

{
  "reactant": "CS(=O)(=O)C(CC=O)CCC(=O)O",
  "reactions_kcal_mol": [
    {
      "product": "CS1(=O)=C(CC=O)CCC(O)(O)O1",
      "reaction_energy": 54.0
    },
    {
      "product": "CS1(=O)=C(CCC(=O)O)CC(O)O1",
      "reaction_energy": 44.6
    },
    {
      "product": "CS(=O)(O)=C(CC=O)CCC(=O)O",
      "reaction_energy": 45.0,
      "type": "[1,3] hydrogen shift"
    },
    {
      "product": "C=S(=O)(O)C(CC=O)CCC(=O)O",
      "reaction_energy": 48.0,
      "type": "[1,3] hydrogen shift"
    },
    {
      "product": "CCC(CC=O)S(C)(=O)=O.O=C=O",
      "reaction_energy": -4.2,
      "type": "loss of carbon dioxide"
    },
    {
      "product": "C=C(CCC(=O)O)S(C)(=O)=O.C=O",
      "reaction_energy": 32.7,
      "type": "loss of formaldehyde"
    },
    {
      "product": "C=C=O.CS(=O)(O)=CCCC(=O)O",
      "reaction_energy": 70.0,
      "type": "loss of ketene"
    }
  ]
}